[R]CC=NC ([1,3] hydrogen shift): calculated barriers for 19 substituents R (gas phase, no zero-point energy; closed-shell steps only; lowest routes found)

R = carboxy: C/N=C/CC(=O)O → CN/C=C/C(=O)O

R,barrier / kcal/mol,reaction energy / kcal/mol
nitro,55.4 ± 0.5,-3.3 ± 0.5
cyano,58.0 ± 0.4,-3.5 ± 0.4
carboxy,59.0 ± 0.5,-1.2 ± 0.5
4-(trifluoromethyl)phenyl,61.3 ± 1.0,-0.7 ± 1.0
trifluoromethyl,63.0 ± 0.6,1.5 ± 0.6
chloromethyl,64.1 ± 0.4,2.0 ± 0.4
trifluoromethoxy,65.1 ± 0.6,4.7 ± 0.6
methylthio,66.1 ± 0.4,3.1 ± 0.4
dimethylamino,66.4 ± 0.5,3.9 ± 0.5
amino,66.7 ± 0.3,4.1 ± 0.4
methoxy,66.8 ± 0.4,3.3 ± 0.4
methoxymethyl,67.9 ± 0.5,3.6 ± 0.5
H,68.2 ± 0.3,4.4 ± 0.3
methyl,68.6 ± 0.4,5.0 ± 0.3
carboxymethyl,68.6 ± 0.6,5.1 ± 0.6
cyclobutyl,69.6 ± 0.6,2.9 ± 0.6
hydroxy,69.6 ± 0.3,7.3 ± 0.4
2-oxopropyl,71.1 ± 0.6,5.5 ± 0.6
hydroxymethyl,71.7 ± 0.4,5.8 ± 0.4